Computed reactions, easiest found (electronic energies, gas phase; relative to separate molecules; products apart, ions in contact)

Start: CC([O-])(O)CC(N)=O
→ CC(O)(O)CC(=N)[O-]: barrier 2.3 ± 0.6 kcal/mol   energy change -5.0 ± 0.6 kcal/mol
→ C=C(N)O.CC(=O)[O-]: barrier 19.6 ± 0.6 kcal/mol   energy change -7.2 ± 0.6 kcal/mol
→ C=C(N)[O-].CC(=O)O: barrier 22.0 ± 0.6 kcal/mol   energy change +19.0 ± 0.6 kcal/mol
→ CC(O)(O)/C=C(\N)[O-]: barrier 42.9 ± 0.6 kcal/mol   energy change +18.3 ± 0.6 kcal/mol
→ CC(O)(O)/C=C(/N)[O-]: barrier 48.0 ± 0.6 kcal/mol   energy change +12.2 ± 0.6 kcal/mol
→ [CH2-]C(O)(O)CC(N)=O: barrier 50.3 ± 0.6 kcal/mol   energy change +38.1 ± 0.6 kcal/mol

* * *

Start: S=NN1C=C1
→ C#C.N#[N+][S-]: barrier 8.1 ± 0.3 kcal/mol   energy change -61.9 ± 0.3 kcal/mol
→ S1[C@H]2[C@H]3N1N23: barrier 28.1 ± 2.1 kcal/mol   energy change -14.0 ± 0.3 kcal/mol

* * *

Start: CSCC(C)([O-])O
→ [CH2-]SCC(C)(O)O: barrier 16.2 ± 0.5 kcal/mol   energy change +15.6 ± 0.5 kcal/mol
→ CS/C=C(/C)[O-].O: barrier 20.1 ± 0.5 kcal/mol   energy change -9.3 ± 0.5 kcal/mol
→ CC(=O)O.[CH2-]SC: barrier 29.8 ± 0.5 kcal/mol   energy change +21.0 ± 0.5 kcal/mol
→ CC1(O)CO1.C[S-]: barrier 32.1 ± 0.5 kcal/mol   energy change +14.7 ± 0.5 kcal/mol
→ CS[CH-]C(C)(O)O: barrier 40.8 ± 0.5 kcal/mol   energy change +20.6 ± 0.5 kcal/mol
→ [CH2-]C(O)(O)CSC: barrier 47.8 ± 0.5 kcal/mol   energy change +34.0 ± 0.5 kcal/mol
→ COC(C)(O)C[S-]: barrier 53.1 ± 0.5 kcal/mol   energy change -7.8 ± 0.5 kcal/mol

* * *

Start: OC1=C[C@H]2C(=S)[C@@H]12
→ OC1=CC(=S)C=C1: barrier 10.1 ± 2.1 kcal/mol   energy change -56.5 ± 0.6 kcal/mol

* * *

Start: COB1CC1Cl.CSC=C=O
→ COB1O/C(=C\SC)CC1Cl: barrier 9.6 ± 0.8 kcal/mol   energy change -88.0 ± 0.8 kcal/mol
→ COB1CC(Cl)/C(=C\SC)O1: barrier 18.6 ± 0.8 kcal/mol   energy change -90.3 ± 0.8 kcal/mol
→ COB(CSC=C=O)C(C)Cl: barrier 26.4 ± 0.8 kcal/mol   energy change -50.3 ± 0.8 kcal/mol
→ COB(CCCl)CSC=C=O: barrier 27.4 ± 0.8 kcal/mol   energy change -50.4 ± 0.8 kcal/mol

* * *

Start: CC([O-])(O)CCl
→ CC1(O)CO1.[Cl-]: barrier 8.6 ± 0.4 kcal/mol   energy change -13.5 ± 0.4 kcal/mol
→ CC(=O)CO.[Cl-]: barrier 15.0 ± 0.5 kcal/mol   energy change -29.7 ± 0.4 kcal/mol
→ CC(=O)[O-].CCl: barrier 29.3 ± 0.4 kcal/mol   energy change -17.7 ± 0.4 kcal/mol
→ CC(O)(O)[CH-]Cl: barrier 41.5 ± 0.4 kcal/mol   energy change +25.3 ± 0.4 kcal/mol
→ C.O=C([O-])CCl: barrier 43.8 ± 0.5 kcal/mol   energy change -21.9 ± 0.4 kcal/mol
→ OC1(O)CC1.[Cl-]: barrier 48.8 ± 0.4 kcal/mol   energy change -19.7 ± 0.4 kcal/mol
→ [CH2-]C(O)(O)CCl: barrier 48.8 ± 0.4 kcal/mol   energy change +34.2 ± 0.5 kcal/mol

* * *

Start: C=C1CN=C1C.CCO/C=C/N
→ C=C1CNC1(C)N/C=C/OCC: barrier 41.2 ± 2.2 kcal/mol   energy change -12.4 ± 0.8 kcal/mol
→ C=C1CN(C(N)COCC)C1=C: barrier 41.6 ± 0.9 kcal/mol   energy change -14.9 ± 0.8 kcal/mol
→ CCO[C@H]1[C@H](N)CC2=C(C)N1C2: barrier 47.4 ± 0.9 kcal/mol   energy change +32.4 ± 0.8 kcal/mol

* * *

Start: NNC(O)=C=O
→ NN[C]O.[C-]#[O+]: barrier 15.3 ± 0.4 kcal/mol   energy change -1.6 ± 0.4 kcal/mol
→ N=C(O)C(N)=O: barrier 37.4 ± 0.4 kcal/mol   energy change -74.7 ± 0.4 kcal/mol
→ O=C1NNC1O: barrier 63.1 ± 0.5 kcal/mol   energy change -23.6 ± 0.4 kcal/mol